Substituent effects on [R]CC(=O)NCSC, calculated (gas phase, no zero-point energy; products apart; closed-shell steps only; lowest routes found; ±0.7 kcal/mol)

R = methoxymethyl: COCCC(=O)NCSC → CCOC.CSCN=C=O

| R | barrier (kcal/mol) | reaction energy (kcal/mol) |
|---|---|---|
| H | 86.8 | 17.4 |
| 2-furyl | 87.3 | 19.8 |
| methoxymethyl | 87.6 | 21.3 |
| 2-hydroxyethyl | 90.1 | 22.8 |
| aminomethyl | 90.5 | 21.4 |